Isomers by computed energy, kcal/mol (electronic energies, gas phase; best shapes found; ±0.6 kcal/mol)

CC(=O)/[NH+]=C\Oc1ccccc1 < CC(=[OH+])/N=C\Oc1ccccc1 < O=C1C[C@H]2C=C[C@@H](C=C2)O/C=[NH+]\1 < C[C@@]1(O)[NH+]=COC2=C=CC=C[C@@H]21
0.0, 5.3, 65.5, 67.3

OCP1CCCO1 < COP1CCOC1 < C=CP(CO)OC
0.0, 9.2, 21.2

CN1CC(=O)ON1 < COC1CN=NO1 < CN(CC=O)N=O < CN(/C=C\O)N=O < CN(/C=C/O)N=O
0.0, 2.5, 9.5, 11.2, 15.8

CC1=C(S)CSC=C1 < CC1C=CSCC1=S < C=C1SSC=CC1C < CC(=S)/C(C)=C\C=S < C=C1S[C@@H](C=S)[C@H]1C < C=CC(C)C(=S)C=S
0.0, 1.8, 4.0, 15.7, 20.7, 22.5